Computed activation energies (gas phase, no zero-point energy; closed-shell steps only)

Reactions of O=C(CF)CB(O)O
  C=C(CF)OB(O)O   barrier 38.0 ± 0.6 kcal/mol  ([1,3] shift of a group)
  C=C(O)CF.O=BO   barrier 39.9 ± 0.6 kcal/mol
  OB1CC(O)(CF)O1   barrier 60.9 ± 0.6 kcal/mol
  OB(O)/C=C(\O)CF   barrier 65.5 ± 0.6 kcal/mol  ([1,3] hydrogen shift)
  OB(O)C/C(O)=C\F   barrier 71.6 ± 0.6 kcal/mol  ([1,3] hydrogen shift)
  O=C(F)CCB(O)O   barrier 93.7 ± 0.6 kcal/mol

Reactions of O=CC1(C=O)CN1S
  O=C/C(=C/O)CN=S   barrier 19.2 ± 0.6 kcal/mol
  C=[N+]([S-])/C(C=O)=C\O   barrier 30.5 ± 0.6 kcal/mol

Reactions of CCC1=NCC(N=O)O1
  CCc1ncco1.N=O   barrier 38.1 ± 0.7 kcal/mol
  CCC(=O)N1CC=NO1   barrier 57.5 ± 2.1 kcal/mol  ([3,7] sigmatropic shift)
  CCC1=NC/C(=N\O)O1   barrier 62.5 ± 0.6 kcal/mol  ([1,3] hydrogen shift)
  CC=C=NCC(O)N=O   barrier 72.1 ± 0.6 kcal/mol
  CCC(=O)/N=C\CN=O   barrier 74.4 ± 0.7 kcal/mol
  C/C=C1/NCC(N=O)O1   barrier 78.7 ± 0.6 kcal/mol  ([1,3] hydrogen shift)

Reactions of C=C[C@]1(C)CN(OC)[C@H]1C
  C=C[C@]1(C)CN(CO)[C@H]1C   barrier 91.9 ± 2.1 kcal/mol